[3+1] cycloaddition: 4 computed examples (electronic energies, gas phase; relative to separate molecules; from a machine-learned potential, ±0.02 eV)

(reaction energy; eV)
C=[N+]=[N-].CP(C)C>>CP1(C)(C)CN=N1  0.22
P.[N-]=[N+]=CC1CC1>>C1CC1C1N=N[PH3]1  0.68
P.[N-]=[N+]=CC(F)(F)F>>FC(F)(F)C1N=N[PH3]1  0.77
C=[N+]=[N-].P>>C1N=N[PH3]1  0.76